Calculated start, saddle point and product (electronic energies, gas phase; ±0.6 kcal/mol)

C[C@@H]1C=C[C@H](F)N=C1C=O → C[C@@H]1C[C@H]2[C@H](F)N2C1=C=O

Reactant (Å):
C -1.370 1.008 -1.049
C -0.359 -0.130 -0.820
C -0.967 -1.190 0.038
C -0.472 -1.514 1.229
C 0.770 -0.886 1.764
F 0.480 -0.282 2.977
N 1.397 0.121 0.941
C 0.896 0.408 -0.197
C 1.709 1.402 -0.973
O 1.499 1.670 -2.131
H -1.618 1.485 -0.102
H -0.973 1.750 -1.734
H -2.288 0.599 -1.472
H -0.095 -0.538 -1.801
H -1.864 -1.668 -0.331
H -0.941 -2.261 1.854
H 1.532 -1.640 1.973
H 2.538 1.840 -0.398

Transition state (Å), 76.5 kcal/mol above it:
C -0.761 0.558 -1.970
C -0.193 -0.215 -0.797
C -0.986 -0.075 0.503
C -0.423 -0.840 1.541
C 0.924 -1.412 1.265
F 1.516 -1.874 2.404
N 1.646 -0.214 0.804
C 1.107 0.342 -0.233
C 0.877 1.791 -0.025
O 1.341 2.860 -0.027
H -0.949 1.599 -1.705
H -0.077 0.543 -2.816
H -1.708 0.124 -2.288
H -0.052 -1.263 -1.064
H -2.062 0.061 0.460
H -0.749 -0.771 2.569
H 0.951 -2.222 0.534
H -0.526 1.183 0.611

Product (Å), at 28.4 kcal/mol:
C -0.943 0.991 -1.703
C -0.321 -0.011 -0.746
C -1.175 -0.292 0.507
C -0.184 -0.586 1.607
C 0.956 -1.466 1.317
F 1.596 -2.062 2.351
N 1.163 -0.044 1.227
C 0.983 0.437 -0.118
C 1.809 1.328 -0.623
O 2.530 2.100 -1.115
H -1.118 1.941 -1.197
H -0.296 1.175 -2.560
H -1.895 0.620 -2.081
H -0.163 -0.952 -1.280
H -1.882 -1.105 0.344
H -0.457 -0.437 2.641
H 1.012 -2.068 0.419
H -1.740 0.602 0.775

Bond lengths, start to saddle to product (Å; atoms in order): C9-H18 1.10, 1.66, 3.88; C3-H18 4.65, 1.34, 1.09; C4-N7 2.50, 2.28, 1.50


CCO[C@@]1(C[C@@H](C)O)CO1 → CCO[C@@H](C=O)C[C@@H](C)O

Reactant (Å):
C 1.568 -0.352 -2.605
C 0.854 0.532 -1.614
O -0.217 -0.225 -1.061
C -0.996 0.488 -0.171
C -0.364 0.884 1.141
C 0.328 -0.243 1.897
C -0.446 -1.548 1.887
O 1.625 -0.398 1.319
C -2.131 1.238 -0.715
O -2.292 -0.046 -0.079
H 1.960 -1.234 -2.101
H 2.398 0.188 -3.058
H 0.888 -0.673 -3.391
H 1.536 0.842 -0.821
H 0.449 1.426 -2.101
H 0.365 1.680 0.978
H -1.161 1.292 1.761
H 0.448 0.093 2.932
H 0.080 -2.301 2.475
H -1.435 -1.408 2.322
H -0.565 -1.912 0.869
H 2.018 -1.194 1.683
H -2.556 2.070 -0.167
H -2.285 1.227 -1.786

Transition state (Å), 42.3 kcal/mol above it:
C 1.633 -0.185 -2.398
C 1.052 0.955 -1.607
O -0.372 0.682 -1.417
C -0.979 0.711 -0.290
C -0.328 0.933 1.026
C 0.413 -0.253 1.665
C -0.365 -1.547 1.706
O 1.645 -0.413 0.953
C -2.455 0.470 -0.292
O -2.817 -0.203 0.791
H 1.589 -1.104 -1.819
H 2.676 0.033 -2.623
H 1.097 -0.321 -3.334
H 1.536 1.061 -0.646
H 1.072 1.891 -2.160
H 0.373 1.768 0.960
H -1.167 1.166 1.685
H 0.640 0.069 2.685
H 0.200 -2.289 2.273
H -1.344 -1.393 2.150
H -0.537 -1.924 0.698
H 2.049 -1.227 1.261
H -2.841 1.531 -0.390
H -2.705 0.019 -1.274

Product (Å), at -15.5 kcal/mol:
C 1.595 -0.028 -2.613
C 0.893 0.855 -1.613
O -0.256 0.160 -1.155
C -0.981 0.858 -0.173
C -0.331 0.946 1.208
C 0.304 -0.329 1.747
C -0.523 -1.585 1.536
O 1.588 -0.451 1.132
C -2.350 0.206 -0.123
O -3.154 0.405 0.753
H 1.919 -0.948 -2.130
H 2.469 0.480 -3.016
H 0.928 -0.280 -3.435
H 1.553 1.077 -0.774
H 0.579 1.800 -2.074
H 0.432 1.724 1.218
H -1.123 1.261 1.891
H 0.447 -0.181 2.823
H -0.014 -2.445 1.973
H -1.498 -1.494 2.013
H -0.656 -1.775 0.472
H 1.985 -1.269 1.434
H -1.171 1.888 -0.516
H -2.571 -0.453 -0.980

Changing bonds at start, saddle and product (Å; atoms numbered as listed): C4-O10 1.40, 2.32, 2.41; C9-H23 1.08, 1.13, 2.09; C4-H23 2.22, 2.04, 1.10